Computed reactions, easiest found (gas phase, no zero-point energy; products apart; closed-shell steps only)

Reactions of CCC1=C(C)C(C)N(C)CC1

| product | barrier (kcal/mol) | reaction energy (kcal/mol) | kind |
|---|---|---|---|
| C/C=C(/C)C(CC)C/C=N/C | 73.9 ± 0.8 | 9.7 ± 0.8 |  |
| C=C/C(CC)=C(/C)C(C)NC | 90.3 ± 2.1 | 18.1 ± 0.8 |  |


Reactions of CC(=O)CC(C)S

| product | barrier (kcal/mol) | reaction energy (kcal/mol) | kind |
|---|---|---|---|
| C=C(C)O.CC=S | 43.6 ± 0.5 | 33.8 ± 0.5 |  |
| C[C@@H]1C[C@](C)(O)S1 | 45.6 ± 0.5 | 7.2 ± 0.5 |  |
| C=C(C)O.C=CS | 63.7 ± 0.5 | 36.5 ± 0.5 |  |
| C/C=C/C(C)=O.S | 66.7 ± 0.5 | 19.2 ± 0.5 | loss of hydrogen sulfide |
| C=CCC(C)=O.S | 70.4 ± 0.5 | 24.0 ± 0.5 | loss of hydrogen sulfide |
| C.CC1CC(=O)S1 | 75.2 ± 0.5 | 8.5 ± 0.5 | loss of methane |
| CC(C)=O.CC=S | 82.3 ± 0.5 | 22.8 ± 0.5 | loss of acetone |


Reactions of CC(=O)C#CC1CN1

| product | barrier (kcal/mol) | reaction energy (kcal/mol) | kind |
|---|---|---|---|
| C=[NH+]C=C=C=C(C)[O-] | 42.5 ± 0.6 | 9.3 ± 0.6 | ring opening |
| CC(O)=C=C1C2CN12 | 63.3 ± 0.6 | 33.5 ± 0.6 |  |
| C=C(O)C#CC1CN1 | 69.8 ± 0.6 | 10.3 ± 0.6 | [1,3] hydrogen shift |
| CC(O)=C=C1[C@H]2N[C@@H]12 | 74.7 ± 0.6 | 42.4 ± 0.6 |  |
| CC1=C=C=CCNO1 | 74.8 ± 2.1 | 57.1 ± 0.6 | [1,5] shift of a group |
| CC(=O)/C=C1\C2CN12 | 87.8 ± 0.6 | 5.4 ± 0.6 |  |